Computed reactions and their energies (gas phase, no zero-point energy; reactants and products apart; closed-shell steps only; from a machine-learned potential, ±0.6 kcal/mol)

# C[C@H]1SCS[C@H]2C[C@@H]12
  CC1=CC[CH-][SH+]CS1   energy change +49.0 kcal/mol
  CC1=CSCSC1C   energy change -10.4 kcal/mol


# CSC[C@H]1C(=N)[C@@H]1N(C)C=O
  C/N=C/O.CSCC1=CC1=N   energy change +39.3 kcal/mol
  C/N=C\C(=N)C(C=O)CSC   energy change -5.4 kcal/mol
  C/N=C\C(CSC)C(=N)C=O   energy change -7.1 kcal/mol
  CSCCC(C#N)N(C)C=O   energy change -36.1 kcal/mol
  CSC/C(C=N)=C/N(C)C=O   energy change -22.8 kcal/mol


# COC(C)C/C=C\SN
  COC(C)/C=C/C=S.N   energy change +6.3 kcal/mol  (loss of ammonia)
  CO[C@H](C)C[C@@H](N)C=S   energy change -6.9 kcal/mol  ([1,3] shift of a group)
  C=CCSN.C=COC   energy change +23.1 kcal/mol
  COC(C)CCC=S=N   energy change +14.2 kcal/mol  ([1,4] hydrogen shift)
  CO[C@@H]1C[C@@H](CSN)C1   energy change +4.4 kcal/mol


# CCC(=O)C1CNOC1
  C=NOC/C=C(\O)CC   energy change +12.4 kcal/mol
  CC/C(O)=C1/CNOC1   energy change +12.3 kcal/mol  ([1,3] hydrogen shift)
  C1=CONC1.CCC=O   energy change +28.4 kcal/mol
  C=C(CNO)C(=O)CC   energy change +8.7 kcal/mol
  C/C=C(\O)C1CNOC1   energy change +9.6 kcal/mol  ([1,3] hydrogen shift)


# C/C=C(/C)[C@H](F)[C@@H](C)Br
  Br.C/C=C(C)\C(F)=C\C   energy change +18.3 kcal/mol  (loss of hydrogen bromide)
  Br.C=CC(F)/C(C)=C\C   energy change +24.3 kcal/mol  (loss of hydrogen bromide)
  C=C/C(C)=C/C(C)Br.F   energy change +10.4 kcal/mol  (loss of hydrogen fluoride)
  C/C=C(C)\C=C(\C)Br.F   energy change +11.8 kcal/mol  (loss of hydrogen fluoride)
  C=C/C(C)=C\C(C)Br.F   energy change +10.8 kcal/mol  (loss of hydrogen fluoride)
  C=CBr.CC/C(C)=C/F   energy change +30.0 kcal/mol
  C/C(=C/[C@@H](C)Br)[C@H](C)F   energy change -0.7 kcal/mol  ([1,3] shift of a group)


# C[C@H]1O[Si@@]1(N)O.O=c1ooc(=S)s1
  C[C@H]1O[Si@@]1(N)O[C@@]1(S)OOC(=O)S1   energy change -1.4 kcal/mol  (addition)


# CCOC(C)P.NC(=S)CCS
  CCO[C@H](P)C[C@@](N)(S)CCS   energy change +0.3 kcal/mol  (addition)
  C[C@H](P)OCC[C@](N)(S)CCS   energy change -2.4 kcal/mol  (addition)
  CCOC(C)PC(N)=S.CCS   energy change -3.2 kcal/mol


# Cc1nnoc1N.OC(O)C1=CC1
  CC1(C2(C(O)O)CC2)N=NOC1=N   energy change -43.8 kcal/mol  (addition)
  CC1=NN([C@H]2C=C2C(O)O)O[C@H]1N   energy change +5.3 kcal/mol  (addition)